Addition, calculated reaction energy and barrier (electronic energies, gas phase; relative to separate molecules; closed-shell steps only; machine-learned potential)

reaction energy, barrier in kJ/mol
Cl[SiH2]c1ccncc1.NN | NNC1([SiH2]Cl)C=CN=CC1 | 61 ± 3 | 253 ± 3
C=P.N#CC[SiH2]Cl | CPN=C=C[SiH2]Cl | -67 ± 2 | 97 ± 2
C=CC[SiH2]Cl.Cl | ClCCC[SiH2]Cl | -75 ± 2 | 181 ± 2
CC#C[SiH2]Cl.Oc1ccccc1 | CC#C[Si@H](Cl)[C@@H]1C=C[C@@H](O)C=C1 | 15 ± 4 | 201 ± 4
O=C(O)[SiH2]Cl.O=[O+][O-] | O=C(O)[SiH](Cl)OOO | -333 ± 2 | 63 ± 3
N#CC[SiH2]Cl.Oc1ccccc1 | N=C(C[SiH2]Cl)C1C=CC=CC1=O | 41 ± 4 | 135 ± 4
Nc1ccc([SiH2]Cl)cc1.c1ccoc1 | N=C1C=CC([SiH2]Cl)=C[C@H]1[C@H]1C=COC1 | 89 ± 4 | 214 ± 4
C=[N+](C)[O-].O[SiH2]Cl | CN(O)CO[SiH2]Cl | -53 ± 2 | 42 ± 2
Cl[SiH2]c1ccncc1.c1ccncc1 | Cl[SiH2]C1=CC(c2ccccn2)N=CC1 | 13 ± 4 | 233 ± 4
C#CC[SiH2]Cl.C=CC(=C)OC | C=CC(C)(C#CC[SiH2]Cl)OC | -74 ± 3 | 257 ± 3
FB(F)F.N#C[SiH2]Cl | F[B-](F)(F)[NH+]=C=[SiH]Cl | 168 ± 2 | 426 ± 9
C=C[SiH2]Cl.N | NCC[SiH2]Cl | -64 ± 1 | 174 ± 1
C#N.CC(=O)O[SiH2]Cl | CC(O)(C#N)O[SiH2]Cl | 4 ± 2 | 218 ± 2
CC[SiH2]Cl.O=[O+][O-] | CC(OOO)[SiH2]Cl | -177 ± 2 | 107 ± 9
CCO.Cl[SiH2]c1ccc(Cl)cc1 | C[C@H](O)[C@H]1C=C([SiH2]Cl)CC=C1Cl | 21 ± 4 | 302 ± 9